Calculated reactions, lowest barriers found (gas phase, no zero-point energy; reactants and products apart; closed-shell steps only)

**C=C(/N=C/C)C(C)C**

| product | reaction energy (kcal/mol) | barrier (kcal/mol) |
|---|---|---|
| CC1CC(C(C)C)=N1 | 3.0 ± 0.6 | 37.9 ± 0.6 |
| C=C=NCC.C=CC | 36.7 ± 0.6 | 66.7 ± 0.6 |
| C=CNC(=C)C(C)C | 4.0 ± 0.6 | 67.9 ± 0.6 |
| C=C1N[C@@H](C)C[C@H]1C | -13.2 ± 0.6 | 95.7 ± 0.6 |

* * *

**CCC(F)(/C=C/N)SC**

| product | reaction energy (kcal/mol) | barrier (kcal/mol) |
|---|---|---|
| C=S.CC/C(F)=C/CN | 32.5 ± 0.6 | 48.2 ± 0.6 |
| CCC(F)(CC=N)SC | 0.9 ± 0.6 | 65.8 ± 0.6 |
| C=C.CS/C(F)=C\CN | 35.5 ± 0.6 | 72.0 ± 0.6 |
| CC[C@@]1(F)C[C@@H](N)CS1 | -17.0 ± 0.6 | 80.4 ± 0.8 |
| CCC(=S)/C=C/N.CF | 16.8 ± 0.6 | 85.8 ± 0.7 |

* * *

**CC(=O)SC(C)(N)O**

| product | reaction energy (kcal/mol) | barrier (kcal/mol) |
|---|---|---|
| CC(N)=O.CC(O)=S | 2.7 ± 0.6 | 7.8 ± 0.6 |
| CC(=O)SC(C)=O.N | 9.9 ± 0.6 | 46.0 ± 0.6 |

* * *

**C/N=N/CCN.CC#CC1=NOS1**

| product | reaction energy (kcal/mol) | barrier (kcal/mol) |
|---|---|---|
| C/N=N/CC[NH2+]C(C)=C=C1[N-]OS1 | 19.0 ± 0.9 | 28.7 ± 0.9 |

* * *

**NCC(N)(O)C(O)O**

| product | reaction energy (kcal/mol) | barrier (kcal/mol) |
|---|---|---|
| N.NCC(=O)C(O)O | 15.5 ± 0.6 | 39.2 ± 0.6 |
| N/C=C(\N)C(O)O.O | 17.5 ± 0.6 | 41.1 ± 0.6 |
| NCC(N)(O)C=O.O | 16.1 ± 0.6 | 50.0 ± 0.6 |
| N=C(CN)C(O)O.O | 16.4 ± 0.6 | 58.8 ± 0.6 |
| NCC(N)(O)C(=O)O.[H][H] | 15.5 ± 0.6 | 87.2 ± 0.7 |

* * *

**CN1OCN(N)CC1N**

| product | reaction energy (kcal/mol) | barrier (kcal/mol) |
|---|---|---|
| C=NC(N)CN(N)CO | -20.4 ± 0.6 | 61.6 ± 0.6 |
| CN1OC[N+](=N)[CH-]C1N.[H][H] | 48.2 ± 0.6 | 67.2 ± 0.6 |

* * *

**CO/C(N)=N\N.C[C@@H]1OC[C@@H]1S**

| product | reaction energy (kcal/mol) | barrier (kcal/mol) |
|---|---|---|
| CO.C[C@@H]1OC[C@@H]1S/C(N)=N\N | -2.3 ± 0.8 | 48.3 ± 0.9 |

* * *

**CC(C)N(S)C(C)CP**

| product | reaction energy (kcal/mol) | barrier (kcal/mol) |
|---|---|---|
| C.CC(C)/[N+]([S-])=C/CP | 9.0 ± 0.6 | 59.5 ± 0.6 |
| C/C(CP)=N\C(C)C.S | 1.0 ± 0.6 | 64.7 ± 2.1 |

* * *

**NC1(F)C=CCO1**

| product | reaction energy (kcal/mol) | barrier (kcal/mol) |
|---|---|---|
| F.N=C1C=CCO1 | 6.2 ± 0.5 | 28.9 ± 0.5 |
| F.Nc1ccco1 | 4.5 ± 0.5 | 36.3 ± 0.5 |
| N=C(F)/C=C\CO | 9.0 ± 0.5 | 55.0 ± 0.5 |

* * *

**C#C[C@@]1(N)CC[C@@H]1O**

| product | reaction energy (kcal/mol) | barrier (kcal/mol) |
|---|---|---|
| C=C=C(N)CCC=O | -12.9 ± 0.6 | 48.8 ± 0.6 |
| C#CC1=CCC1O.N | 20.4 ± 0.6 | 73.8 ± 0.6 |
| C#CC1(N)C=CC1.O | 23.0 ± 0.6 | 75.7 ± 0.6 |
| C#CC(=C)N.C=CO | 18.4 ± 0.6 | 75.8 ± 2.1 |
| C#C.N=C1CCC1O | 24.3 ± 0.6 | 80.8 ± 0.6 |

* * *

**O=C(F)C(=O)OCF**

| product | reaction energy (kcal/mol) | barrier (kcal/mol) |
|---|---|---|
| O=C(F)OCF.[C-]#[O+] | -0.3 ± 0.6 | 49.9 ± 0.6 |
| C=O.O=C(F)C(=O)F | 21.4 ± 0.6 | 60.0 ± 0.6 |
| C=O.O=C(F)F.[C-]#[O+] | 21.5 ± 0.6 | 63.3 ± 0.6 |
| F.O=C1OC(F)C1=O | 23.9 ± 0.6 | 82.0 ± 0.6 |
| O=C=C(O)F.O=CF | 51.2 ± 0.6 | 83.1 ± 0.6 |
| O[C@@]1(F)O[C@]12O[C@@H]2F | 58.2 ± 0.6 | 94.5 ± 0.6 |

* * *

**O=C(C=S)C1(O)CC1**

| product | reaction energy (kcal/mol) | barrier (kcal/mol) |
|---|---|---|
| [O-]C12C3CCC1(O)[S+]32 | -24.5 ± 0.6 | 37.8 ± 2.1 |
| O=C1C(S)OC12CC2 | 9.2 ± 0.6 | 45.5 ± 0.6 |
| O=C1CCC1(O)C=S | -8.4 ± 0.6 | 46.3 ± 0.6 |
| OC(=C=S)C1(O)CC1 | 16.6 ± 0.6 | 64.0 ± 2.1 |
| O=C(O)C1(C=S)CC1 | -27.4 ± 0.6 | 112.0 ± 0.7 |